Isomers, calculated energies in kcal/mol (gas phase, electronic energies; best shapes found; from a machine-learned potential, ±0.6 kcal/mol)

| isomer | energy |
|---|---|
| O=C1C[C@H](O)[C@@H]2N=C12 | 0.0 |
| O=CCC(=O)C1=CN1 | 18.7 |
| O=C/C=C(/O)C1=CN1 | 21.0 |